Ring closure (ring of 5), calculated reaction energy (gas phase, no zero-point energy; ±0.6 kcal/mol)

reaction energy in kcal/mol
- C/C(=C\F)N(C)N=C=S → CC1=[N+](C)N=C([S-])C1F: -10
- CSC(C)N=[N+]=[N-] → CC1N=NN=S1C: 24
- COC(F)=C=NCC(N)F → CO/C(F)=C1\[N-]CC(F)[NH2+]1: 24
- N=C=C/C(=C\P)CCS → N=C1C=C(CCS)C=[PH2]1: 6
- C=C[SiH](CNC)OC → CO[SiH]1[CH-]C[NH+](C)C1: 35
- N=C([O-])Cc1ccc(F)cc1 → O=C1CC2=C[CH-]C(F)=CC2N1: 25